Easiest reactions found, calculated (electronic energies, gas phase; closed-shell steps only; from a machine-learned potential)

CO[C@]1(PC)C[C@H](C)C1

| product | barrier (kcal/mol) | reaction energy (kcal/mol) |
|---|---|---|
| CO/C(CC(C)C)=P\C | 65.5 ± 2.1 | -5.1 ± 0.6 |
| CO/C(CC(C)C)=P/C | 81.8 ± 0.7 | -9.1 ± 0.6 |